Calculated barriers (electronic energies, gas phase; relative to separate molecules; ±3 kJ/mol)

reaction, barrier (kJ/mol)
CN(Cc1ccc(N)cc1)[N+](=O)[O-] -> C/N=C/c1ccc(N)cc1.O=NO | 212
CN(Cc1ccc(N)cc1)[N+](=O)[O-] -> C/N=[N+](\[O-])OCc1ccc(N)cc1 | 267
CN(Cc1ccc(N)cc1)[N+](=O)[O-] -> CO/[N+]([O-])=N/Cc1ccc(N)cc1 | 298
CN(Cc1ccc(N)cc1)[N+](=O)[O-] -> CN(CC1=CC=C(N)[C@@H]2O[C@H]12)N=O | 394
C=C(S)SC(C)(P)SC -> CC(=S)S.CSC(C)=P | 130
C=C(S)SC(C)(P)SC -> C=C(P)SC.CC(=S)S | 167
C=C(S)SC(C)(P)SC -> C=C([S-])[SH+]C(C)(P)SC | 174
C=C(S)SC(C)(P)SC -> CSC(C)(P)SC(C)=S | 211
C=C(S)SC(C)(P)SC -> C=C(S)SC(C)=P.CS | 218
C=C(C)P(C)Br.O=C1C=NC1 -> C=C(CC1NCC1=O)P(C)Br | 106
C=C(C)P(C)Br.O=C1C=NC1 -> C[C@@H](C[C@H]1N=CC1=O)P(C)Br | 126
C=C(C)P(C)Br.O=C1C=NC1 -> C=C(CC1(O)C=NC1)P(C)Br | 131
C=C(C)P(C)Br.O=C1C=NC1 -> CP(Br)C(C)(C)C1N=CC1=O | 140
C=C(C)P(C)Br.O=C1C=NC1 -> CC(COC1=CN=C1)P(C)Br | 266
C=C(C)P(C)Br.O=C1C=NC1 -> CP(Br)C1(C)CN2C=C(C2)O1 | 274